Isomers, calculated energies in kcal/mol (electronic energies, gas phase; best shapes found; ±0.6 kcal/mol)

| isomer | energy |
|---|---|
| CCC1NNPCO1 | 0 |
| C=[PH]1NNC(CC)O1 | 3 |
| C=PNNC(O)CC | 5 |
| CCC1[NH2+]N[P-]CO1 | 45 |
| CC[C-]1N[NH2+]PCO1 | 82 |

| isomer | energy |
|---|---|
| CCC(O)C#C[C-]1C2O[S+]12 | 0 |
| CCC(O)=C=C=C1COS1 | 7 |
| CCC(O)C1=C2/C(=C/[O-])[S+]21 | 34 |

| isomer | energy |
|---|---|
| CCC1=C(O)C(=O)CCC1 | 0 |
| CCC1CCC=C(O)C1=O | 3 |
| CC[C@H]1CC[C@@H](C=O)C1=O | 6 |
| CCC1CCCC(=O)C1=O | 7 |
| CC[C@H]1C[C@@H]2C[C@]2(O)C1=O | 20 |
| C=CCC(=O)/C(O)=C/CC | 26 |
| CC/C=C/CCC(=O)C=O | 29 |
| C=CCC(CC)C(O)=C=O | 51 |

| isomer | energy |
|---|---|
| NC1C=NC=C=C1F | 0 |
| N/C=C/N=C\C#CF | 0 |
| NC1C=NC=C1[C]F | 8 |

| isomer | energy |
|---|---|
| CC(O[B-](F)(F)F)=[N+](C)C | 0 |
| CN(C)C(C)(F)OB(F)F | 29 |
| C/N=C(\C)[O+](C)[B-](F)(F)F | 29 |
| C=C([OH+][B-](F)(F)F)N(C)C | 36 |

| isomer | energy |
|---|---|
| CC#CC(=O)C(=O)CS | 0 |
| CC#CC(=O)C(=S)CO | 8 |
| CC#CC(=O)C1(S)CO1 | 22 |

| isomer | energy |
|---|---|
| NC1=CC(=O)C(=S)CC1 | 0 |
| NC1=CCC(=S)C(O)=C1 | 1 |
| N=C1CCC(=S)C(=O)C1 | 8 |
| C=C1SC(C(=C)N)C1=O | 21 |
| CCC(=S)C(=O)C=C=N | 27 |
| N=C1CC[C@]2(S)C(=O)[C@H]12 | 32 |

| isomer | energy |
|---|---|
| CC1(C)S[C@]2(C)CC[C@]12Br | 0 |
| C=C1CCC1(Br)C(C)(C)S | 10 |
| C#CC(Br)(CC)C(C)(C)S | 22 |

| isomer | energy |
|---|---|
| C=CC1COC(=O)S1 | 0 |
| S=C1OCC=CCO1 | 27 |
| S[C@]12OC=C[C@H]1CO2 | 34 |
| C1O[C@]23OC[C@@H]2[C@H]1S3 | 91 |

| isomer | energy |
|---|---|
| NC(=O)CCO | 0 |
| N=C(O)CCO | 14 |
| NC1(O)CCO1 | 27 |